[1,3] hydrogen shift, calculated (electronic energies, gas phase; closed-shell steps only; from a machine-learned potential, ±0.6 kcal/mol)

(barrier; kcal/mol)
- NC(=O)CC(O)COP(=O)(O)O → N=C(O)CC(O)COP(=O)(O)O: 53
- C=CCN1C(=O)CC(=O)NC1=O → C=CCN1C(=O)CC(=O)N=C1O: 48
- O=[N+]([O-])NCC(O)CF → [O-]/[N+](O)=N\CC(O)CF: 44
- NCCN=C=C(N)O → NCC/N=C\C(N)=O: 28
- C[C@@H](F)[C@@H](N)C=O → CC(F)/C(N)=C\O: 70
- C=CC([O-])(C=C)c1ccc(F)cc1 → C=[C-]C(O)(C=C)c1ccc(F)cc1: 38
- C[C@@H](F)[C@@H](N)C=O → C[C-](F)C([NH3+])C=O: 71
- CS(=O)(=O)OCC(O)CN → C=S(=O)(O)OCC(O)CN: 70
- O=C1CC(=O)N(C2CO2)C(=O)N1 → O=C1CC(O)=NC(=O)N1C1CO1: 47
- C=CC([O-])(C=C)CC → C=CC(O)(C=C)[CH-]C: 44
- CS/C(S)=C\F → C[SH+]/C([S-])=C\F: 38
- C=CC([O-])(C=C)c1ccc(C)cc1 → C=[C-]C(O)(C=C)c1ccc(C)cc1: 38
- O=C1CC(=O)NC(=O)N1 → O=C1CC(=O)NC(O)=N1: 49
- O=C1CC(=O)N(Oc2ccccc2)C(=O)N1 → O=C1CC(=O)N(Oc2ccccc2)C(O)=N1: 49
- O=C1CC(=O)N(c2ccc(Cl)cc2)C(=O)N1 → O=C1CC(O)=NC(=O)N1c1ccc(Cl)cc1: 47